Computed reactions and their energies (gas phase, electronic energies; relative to separate molecules; products apart, ions in contact; closed-shell steps only)

{
 "reactant": "C=C(N)O.OCN=C=NO",
 "reactions_kcal_mol": [
  {
   "product": "CC(N)=O.[O-][N+]#CNCO",
   "reaction_energy": -13.6,
   "error": 0.7
  },
  {
   "product": "CC(N)(O)C(=N/O)/N=C/O",
   "reaction_energy": -49.1,
   "error": 0.7,
   "type": "addition"
  }
 ]
}

{
 "reactant": "B.c1csc(C2CO2)c1",
 "reactions_kcal_mol": [
  {
   "product": "[BH2-]1C2C=CC(C3CO3)[S+]12",
   "reaction_energy": -24.3,
   "error": 0.6
  },
  {
   "product": "[BH2-]1[S+]2CC=CC12C1CO1",
   "reaction_energy": -24.7,
   "error": 0.7
  }
 ]
}

{
 "reactant": "CCC([O-])(F)OC",
 "reactions_kcal_mol": [
  {
   "product": "C[CH-]C(O)(F)OC",
   "reaction_energy": 47.1,
   "error": 0.5,
   "type": "[1,3] hydrogen shift"
  },
  {
   "product": "CCC(=O)F.[CH2-]O",
   "reaction_energy": 60.6,
   "error": 0.5
  },
  {
   "product": "CCC1(O)CO1.[F-]",
   "reaction_energy": 26.6,
   "error": 0.5,
   "type": "loss of fluoride"
  }
 ]
}

{
 "reactant": "Cc1ccc(C2CO2)cc1.O=[O+][O-]",
 "reactions_kcal_mol": [
  {
   "product": "C[C@@]12C=CC([C@@H]3CO3)=C[C@@H]1OOO2",
   "reaction_energy": -25.0,
   "error": 0.6,
   "type": "cycloaddition"
  },
  {
   "product": "CC1=C[C@@H]2OOO[C@]2([C@H]2CO2)C=C1",
   "reaction_energy": -24.1,
   "error": 0.6,
   "type": "cycloaddition"
  },
  {
   "product": "CC1=CC=C([C@@H]2CO2)[C@H]2OOO[C@@H]12",
   "reaction_energy": -24.6,
   "error": 0.6,
   "type": "cycloaddition"
  },
  {
   "product": "CC1=C[C@@H]2OOO[C@]2([C@@H]2CO2)C=C1",
   "reaction_energy": -22.9,
   "error": 0.6,
   "type": "[3+2] cycloaddition"
  },
  {
   "product": "Cc1ccc(C2(OOO)CO2)cc1",
   "reaction_energy": -50.3,
   "error": 0.5,
   "type": "addition"
  },
  {
   "product": "Cc1ccc(C2CO2)c(OOO)c1",
   "reaction_energy": -44.4,
   "error": 0.5,
   "type": "addition"
  }
 ]
}

{
 "reactant": "C/C=C/C(C)=C1CC1",
 "reactions_kcal_mol": [
  {
   "product": "C=C1CC(C)C=C1C",
   "reaction_energy": -34.7,
   "error": 0.3,
   "type": "[1,5] shift of a group"
  },
  {
   "product": "C=C/C=C(/C)C1CC1",
   "reaction_energy": -6.5,
   "error": 0.3,
   "type": "[1,5] hydrogen shift"
  },
  {
   "product": "C=C/C=C(C)\\C=C\\C",
   "reaction_energy": -18.8,
   "error": 0.3
  },
  {
   "product": "C/C=C/[C@@]1(C)[C@@H]2C[C@@H]21",
   "reaction_energy": 13.7,
   "error": 0.3
  }
 ]
}

{
 "reactant": "OC1CO1",
 "reactions_kcal_mol": [
  {
   "product": "O=CCO",
   "reaction_energy": -18.3,
   "error": 0.2
  },
  {
   "product": "CC(=O)O",
   "reaction_energy": -45.9,
   "error": 0.2
  },
  {
   "product": "COC=O",
   "reaction_energy": -28.9,
   "error": 0.2
  },
  {
   "product": "O=CC=O.[H][H]",
   "reaction_energy": 13.3,
   "error": 0.2,
   "type": "loss of hydrogen"
  },
  {
   "product": "O=C1CO1.[H][H]",
   "reaction_energy": 22.8,
   "error": 0.2,
   "type": "loss of hydrogen"
  }
 ]
}

{
 "reactant": "C=C1C(=S)[C@@H]2C=N[C@]12Cl",
 "reactions_kcal_mol": [
  {
   "product": "C=C1C(=S)C=CN=C1Cl",
   "reaction_energy": -46.0,
   "error": 0.6,
   "type": "ring opening"
  },
  {
   "product": "S=C=C1CN2C=CC12Cl",
   "reaction_energy": 16.3,
   "error": 0.7,
   "type": "[3,3] sigmatropic shift"
  },
  {
   "product": "C#N.C=C1C(=S)C=C1Cl",
   "reaction_energy": -3.4,
   "error": 0.6,
   "type": "retro-[2+2] cycloaddition"
  }
 ]
}

{
 "reactant": "CC(C)(C)C(N)SCCCl",
 "reactions_kcal_mol": [
  {
   "product": "C=CSC(N)C(C)(C)C.Cl",
   "reaction_energy": 17.5,
   "error": 0.7,
   "type": "loss of hydrogen chloride"
  },
  {
   "product": "CCSC(=N)C(C)(C)C.Cl",
   "reaction_energy": 5.4,
   "error": 0.7,
   "type": "loss of hydrogen chloride"
  },
  {
   "product": "CC(C)(C)C([S-])[NH2+]CCCl",
   "reaction_energy": 21.5,
   "error": 0.7,
   "type": "[1,3] shift of a group"
  }
 ]
}